Reactions found by calculation (gas phase, no zero-point energy; reactants and products apart; closed-shell steps only; machine-learned potential)

reactant: CC1N=[CH:2][S:3]N1.C[C@]12[C@H](N)[C@H]1[NH:1]2
product: C[C@@H](/N=[CH:2]\[N:1]1[C@@H]2[C@@H](N)[C@@]21C)N[SH:3]
bonds: broken N1-H4, C2-S3; formed N1-C2, H4-S3
barrier: 80 ± 1 kcal/mol
reaction energy: 2 ± 1 kcal/mol

* * *

reactant: PC/C(C=[CH2:1])=C/[NH:2][OH:3]
product: PC/C(C=[NH:2])=C/[CH2:1][OH:3]
bonds: broken N2-O3; formed C1-O3
barrier: 46 ± 1 kcal/mol
reaction energy: -36 ± 1 kcal/mol

* * *

reactant: C/[N:1]=C(\[NH2:2])[CH:3]([NH2:4])[F:5]
product: C[NH:1]C(=[NH:2])[CH:3]=[NH:4].[FH:5]
bonds: broken N2-H6, C3-F5, N4-H7; formed N1-H7, F5-H6
barrier: 31 ± 1 kcal/mol
reaction energy: 12 ± 1 kcal/mol

reactant: C/N=C(\N)[CH:1]([NH2:2])[F:3]
product: C/N=C(\N)[CH:1]=[NH:2].[FH:3]
bonds: broken C1-F3, N2-H4; formed F3-H4
barrier: 42 ± 1 kcal/mol
reaction energy: 11 ± 1 kcal/mol

reactant: C/[N:1]=C(\N)[CH:2](N)F
product: C[NH:1]/C(N)=[C:2](/N)F
bonds: broken C2-H3; formed N1-H3
barrier: 70 ± 1 kcal/mol
reaction energy: 14 ± 1 kcal/mol

reactant: N/C(=N\[CH3:1])[CH:2](F)[NH2:3]
product: N/C(N=[CH2:1])=[CH:2]\F.[NH3:3]
bonds: broken C1-H4, C2-N3; formed N3-H4
barrier: 84 ± 1 kcal/mol
reaction energy: 31 ± 1 kcal/mol

* * *

reactant: CC1CC([CH2:2][Cl:3])=C([CH3:1])O1
product: CC1CC(=[CH2:2])C(=[CH2:1])O1.[ClH:3]
bonds: broken C1-H4, C2-Cl3; formed Cl3-H4
barrier: 33 ± 1 kcal/mol
reaction energy: 20 ± 1 kcal/mol

reactant: CC1CC([CH2:2][Cl:3])=[C:1](C)O1
product: C[C@@H]1CC(=[CH2:2])[C@@:1](C)([Cl:3])O1
bonds: broken C2-Cl3; formed C1-Cl3
barrier: 33 ± 1 kcal/mol
reaction energy: 1 ± 1 kcal/mol

reactant: CC1=C(CCl)C[CH:1]([CH3:2])[O:3]1
product: C/C(=C(\CCl)C[CH:1]=[CH2:2])[OH:3]
bonds: broken C1-O3, C2-H4; formed O3-H4
barrier: 63 ± 1 kcal/mol
reaction energy: 15 ± 1 kcal/mol

reactant: CC1=C(CCl)[CH2:1][CH:2](C)[O:3]1
product: CC(/C(CCl)=[CH:1]\[CH2:2]C)=[O:3]
bonds: broken C1-H4, C2-O3; formed C2-H4
barrier: 67 ± 1 kcal/mol
reaction energy: 4 ± 1 kcal/mol

reactant: CC1=[C:1](CCl)[CH2:2][CH:3](C)[O:4]1
product: CC([CH:1](CCl)/[CH:2]=[CH:3]\C)=[O:4]
bonds: broken C2-H5, C3-O4; formed C1-H5
barrier: 71 ± 1 kcal/mol
reaction energy: 5 ± 1 kcal/mol

reactant: CC1=[C:1](CCl)C[CH:2]([CH3:3])[O:4]1
product: CC([CH:1](CCl)C[CH:2]=[CH2:3])=[O:4]
bonds: broken C2-O4, C3-H5; formed C1-H5
barrier: 71 ± 1 kcal/mol
reaction energy: 6 ± 1 kcal/mol

* * *

reactant: N[C@@:1]12C[C@@H](C[S:2]1)[NH:3]2
product: N[C:1]1=[N:3]C(C[SH:2])C1
bonds: broken C1-S2, N3-H4; formed S2-H4
barrier: 25 ± 1 kcal/mol
reaction energy: -2 ± 1 kcal/mol

reactant: N[C@:1]12N[C@H](C[S:3]1)[CH2:2]2
product: N[C:1]1=[CH:2]C(C[SH:3])N1
bonds: broken C1-S3, C2-H4; formed S3-H4
barrier: 31 ± 1 kcal/mol
reaction energy: 13 ± 1 kcal/mol

reactant: C1[C@H]2C[S:3][C@:2]1([NH2:1])N2
product: C1C(C[SH:3])N[C:2]1=[NH:1]
bonds: broken N1-H4, C2-S3; formed S3-H4
barrier: 40 ± 1 kcal/mol
reaction energy: -2 ± 1 kcal/mol

reactant: N[C@:1]12SC[C@H:3]([CH2:2]1)[NH:4]2
product: N[C:1](SC[CH:3]=[NH:4])=[CH2:2]
bonds: broken C1-N4, C2-C3
barrier: 48 ± 2 kcal/mol
reaction energy: 3 ± 1 kcal/mol

reactant: N[C@:1]12SC[C@H:3]([CH2:2]1)[NH:4]2
product: N[C:1](SC[CH:3]=[CH2:2])=[NH:4]
bonds: broken C1-C2, C3-N4
barrier: 49 ± 2 kcal/mol
reaction energy: -6 ± 1 kcal/mol

* * *

reactant: COP(C)[N:1]1CCOP[O:2]1
product: COP(C)#[N+:1]CCOP[O-:2]
bonds: broken N1-O2
barrier: 30 ± 2 kcal/mol
reaction energy: 12 ± 2 kcal/mol

reactant: COP(C)[N:1]1CCO[PH:2][O:3]1
product: COP(C)[N:1]1CCO[PH:2]1=[O:3]
bonds: broken N1-O3; formed N1-P2
barrier: 37 ± 2 kcal/mol
reaction energy: -73 ± 1 kcal/mol

reactant: COP(C)N1OP[O:3][CH2:2][CH2:1]1
product: COP(C)N(OP[OH:3])[CH:1]=[CH2:2]
bonds: broken C1-H4, C2-O3; formed O3-H4
barrier: 85 ± 1 kcal/mol
reaction energy: 7 ± 1 kcal/mol